[1,5] shift of a group, calculated barrier (gas phase, electronic energies; closed-shell steps only; from a machine-learned potential)

(barrier; eV)
- CC1(NO)N=CC=C(N)O1 → CC1(N)C=CN=C(NO)O1: 2.81 ± 0.03
- NN=C=C=C=C(N)CCl → C=C(N)C#C/C(Cl)=N/N: 1.50 ± 0.03
- CN/C=C\N=O → CO/N=C\C=N: 2.99 ± 0.03
- COC1=C=C(C)C(F)C=N1 → COC1=N[C@H](C)[C@@H](F)C#C1: 2.88 ± 0.03
- C=NC1CC(C)=C(C=O)C1=S → C=NC1S/C1=C(\C=O)C(=C)C: 2.22 ± 0.03
- C/C(C#N)=N/[C@H]1O[C@@H]1C → CC1=C=NC(C)OC=N1: 3.34 ± 0.03
- NC1=NC=C(Cl)C1Cl → NC1=CC(Cl)(Cl)C=N1: 2.25 ± 0.09
- CCCC(F)N=C=C=C=O → CCC/C=N\C#CC(=O)F: 2.79 ± 0.03
- CC1(NO)N=CC=C(N)O1 → CC1=NC=CC(N)(NO)O1: 2.33 ± 0.09